Easiest reactions found, calculated (gas phase, no zero-point energy; reactants and products apart; machine-learned potential)

reaction, barrier, reaction energy (kJ/mol)
C[C@@]1(F)[C@H](O)[C@@]12NS2>>CC(F)(C=O)C(=N)S,115 ± 9,-202 ± 2
C[C@@]1(F)[C@H](O)[C@@]12NS2>>C/C(F)=C1\NSC1O,121 ± 2,-85 ± 2
C[C@@]1(F)[C@H](O)[C@@]12NS2>>C[C@]1(F)/C(=[NH+]/[S-])[C@H]1O,140 ± 2,10 ± 2
C=NC1=N[C@@H]1C1=C[Si@H]1C>>C[SiH]1C=C=CN=C=NC1,118 ± 3,-150 ± 3
C=NC1=N[C@@H]1C1=C[Si@H]1C>>C=NC1=N[SiH](C)C=C=C1,150 ± 3,-196 ± 3
C=NC1=N[C@@H]1C1=C[Si@H]1C>>C/N=C1N=C/1C1=C[SiH]1C,315 ± 3,12 ± 3
CC1(NO)NO1.S=C1C=NC1>>C1=NCC12NS2.CC(=O)NO,39 ± 3,-185 ± 3
CC1(NO)NO1.S=C1C=NC1>>C[C@@]1(NO)ON[C@]2(C=NC2)S1,160 ± 3,-155 ± 3
CC1=C=C=CC1SO>>CC1=C(SO)CC#C1,95 ± 2,-61 ± 3
CC1=C=C=CC1SO>>CC1C#CC=C1SO,96 ± 2,-48 ± 3
CC1=C=C=CC1SO>>CC1(SO)C#CC=C1,97 ± 3,-28 ± 3
CC1=C=C=CC1SO>>CC1=CC(SO)C#C1,112 ± 3,-33 ± 3